Computed reactions and their energies (electronic energies, gas phase; products apart; closed-shell steps only; machine-learned potential, ±0.5 kcal/mol)

Reactant: C=C(O)C(C)C(C)C
Product: CC(=O)C(C)C(C)C
Reaction energy: -11 kcal/mol

Reactant: C=C(O)C(C)C(C)C
Product: C/C=C(/C)O.C=CC
Reaction energy: +23 kcal/mol

Reactant: C=C(O)C(C)C(C)C
Product: C/C=C(\C)O.C=CC
Reaction energy: +24 kcal/mol

Reactant: C=C(O)C(C)C(C)C
Product: CC(C)[C@@]1(C)C[C@H]1O
Reaction energy: +12 kcal/mol

Reactant: C=C(O)C(C)C(C)C
Product: C=C=O.CCC(C)C
Reaction energy: +17 kcal/mol

Reactant: C=C(O)C(C)C(C)C
Product: C[C@@H]1C(C)(C)[C@]1(C)O
Reaction energy: +10 kcal/mol

Reactant: C=C(O)C(C)C(C)C
Product: C[C@@H]1[C@H](C)CC[C@@H]1O
Reaction energy: -6 kcal/mol